Addition, calculated reaction energy (gas phase, electronic energies; relative to separate molecules; closed-shell steps only; from a machine-learned potential)

reaction energy in eV
C/N=C/C(=O)F.O=COC=O → C/N=C/C(F)OC(=O)OC=O: -0.33 ± 0.03
N=C(N)C(N)=O.O=C=C1CP1 → NC(=O)C(N)(N)P1CC1=C=O: -0.52 ± 0.03
C=C1SC12CO2.CC(=O)C1N=N1 → CC(=O)C1=NN1C[C@H]1S[C@]12CO2: -0.35 ± 0.04
N#CC(N)=C=S.O=C=C=CCCl → N#CC(=[NH2+])C(=S)C([O-])=C=CCCl: -0.39 ± 0.10
N#CSC1CO1.N[C@]12C[C@H]1N2 → N=C(S[C@@H]1CO1)N1[C@@H]2C[C@@]21N: -0.65 ± 0.03
CC(=C=O)SS.CC1C=C1C=O → C=C(SS)C(=O)[C@H]1[C@@H](C)[C@@H]1C=O: -2.49 ± 0.04
COCC(O)O.OC#CC=S → COCC(O)OSC=C=CO: -0.43 ± 0.03
N#CSC1CO1.N[C@]12C[C@H]1N2 → N=C(N[C@]12C[C@H]1N2)S[C@@H]1CO1: -0.74 ± 0.03
O=CC1=[PH]=C1.O=NCC1CN1 → O=CC1=P([NH+]([O-])CC2CN2)=C1: -1.03 ± 0.03
C=NC(=N)CC.CNCCOC → CC/C(N)=N/CC(CNC)OC: -1.40 ± 0.04
NSC1=C(Br)C1.OC(S)C#CS → NS[C@]1(C(=C=S)[C@H](O)S)C[C@@H]1Br: -2.78 ± 0.04
CP1C=CON1.OPSS → CP1NOCC1P(O)SS: -1.17 ± 0.03
C/C=C\CNS.C=C1CN=C1P → C=C1CN[C@]1(P)[C@@H](C)/C=C/NS: -0.93 ± 0.04
FC1CC(Cl)=N1.O=CCC1CC1 → F[C@H]1C[C@@](Cl)(O/C=C/C2CC2)N1: -0.53 ± 0.04
FC1CC(Cl)=N1.O=CCC1CC1 → FC1=NC(Cl)(OCCC2CC2)C1: -0.62 ± 0.04
C=C(CN)NP.CC=C=C(F)Cl → CC(/C=C(/F)Cl)C/C(CN)=N\P: -1.69 ± 0.04
N#CCCS.O=C1CC=CN1 → N#CCCSC1CCC(=O)N1: -1.01 ± 0.03
CC(=C=S)CF.Cc1c[nH]cn1 → C/C(=C\F)C(=S)C1(C)CNC=N1: -0.27 ± 0.04
C=C=C=NSN.N=C=C1NN1 → C=C([C]/N=[S+]/N)C([NH-])=C1NN1: -0.63 ± 0.10
N=C(S)CON.O/C=C(/O)C=S → NOC[C@](N)(S)[C@@H](O)C(=O)C=S: -0.72 ± 0.04
SC1=CCSC1.SC[SiH2]Cl → SC[Si@H](Cl)[C@@]1(S)CCSC1: -1.28 ± 0.03
C=NC(=N)CC.CNCCOC → CC/C(N)=N/CCNCCOC: -1.18 ± 0.04
N=C(CO)CO.O=C1OC2=CON12 → N=C(CO)COC1(O)OC2=CON21: -0.39 ± 0.04
CC1=NNC1.N/C=C(\S)C=O → C[C@]1([C@@](S)(C=N)C=O)CNN1: -0.13 ± 0.03
N=C(S)CON.O/C=C(/O)C=S → N=C(CON)S[C@H](O)[C@H](O)C=S: -0.69 ± 0.04